Isomers, calculated energies in kcal/mol (electronic energies, gas phase; best shapes found; machine-learned potential, ±0.5 kcal/mol)

| isomer | energy |
|---|---|
| C/C(=C(/C)C(C)Br)C(C)C | 0.0 |
| C[C@H]1C[C@@](C)(CBr)C1(C)C | 0.6 |
| C/C(=C\Br)C(C)(C)C(C)C | 2.9 |

| isomer | energy |
|---|---|
| CC(Cl)/N=C/NO | 0.0 |
| C=C(Cl)C(N)NO | 10.7 |
| C[C@]1(Cl)N[C@H]1NO | 19.9 |

| isomer | energy |
|---|---|
| C=CC(Cl)=C=S | 0.0 |
| ClC1=CCS[C]1 | 14.7 |
| Clc1[c-][sH+]cc1 | 40.5 |

| isomer | energy |
|---|---|
| O=C(O)/C(F)=C\Cl | 0.0 |
| O=C1OCC1(F)Cl | 7.4 |
| O=C1OC1(F)CCl | 19.7 |

| isomer | energy |
|---|---|
| CC(=N)N(C)CN | 0.0 |
| CN1CNC1(C)N | 17.8 |
| [CH2-]C1([NH3+])NCN1C | 81.8 |

| isomer | energy |
|---|---|
| CC(C)(C)[N+]#CCc1cccs1 | 0.0 |
| CC(C)(C)N=C=CC1=[S+]CC=C1 | 0.6 |
| CC(C)(C)N=C=CC1C=CC=[S+]1 | 34.5 |
| C=C=CC(=S)CC#[N+]C(C)(C)C | 45.4 |